Lowest calculated barriers found (gas phase, electronic energies; products apart; closed-shell steps only)

reaction, barrier, reaction energy (kJ/mol)
CNC(=O)C(N)c1ccc(C#N)cc1 >> CN1C(=O)[C@H](N)C2=CC=C(C#N)C[C@@H]21  405 ± 4  70 ± 4
C/C=C/C(O)(OCC)OCS >> C/C=C/C(=O)OCS.CCO  150 ± 3  -12 ± 3
C/C=C/C(O)(OCC)OCS >> C/C=C/C(O)(O)OCC.C=S  176 ± 3  68 ± 3
C/C=C/C(O)(OCC)OCS >> C/C=C/C(=O)OCC.OCS  189 ± 3  -28 ± 3
C/C=C/C(O)(OCC)OCS >> C=CC.CCOC(=O)OCS  306 ± 3  -31 ± 3
C/C=C(\CO)C(N)N(C)S >> C/C=C(/C=N)CO.CNS  225 ± 3  65 ± 3
C/C=C(\CO)C(N)N(C)S >> C=CC(=C)C(N)N(C)S.O  253 ± 3  43 ± 3
C/C=C(\CO)C(N)N(C)S >> C=C/C(=C\N(C)S)CO.N  301 ± 3  69 ± 3
C/C=C(\CO)C(N)N(C)S >> CC[C@H](C=O)[C@H](N)N(C)S  309 ± 3  -40 ± 3
C/C=C(\CO)C(N)N(C)S >> CC[C@]1(CO)N[C@@H]1N(C)S  314 ± 3  37 ± 3
CC(NO)N(C)O >> C=NC(C)NO.O  260 ± 2  -91 ± 2
CC(NO)N(C)O >> C/N=C(\C)NO.O  265 ± 2  -135 ± 2
CC(NO)N(C)O >> CC(=N)N(C)O.O  268 ± 2  -151 ± 2
CC(NO)N(C)O >> CNC(O)N(C)O  326 ± 2  -144 ± 2
N#CC(N)C(=O)NCCF >> N#CC(N)/C(O)=N\CCF  220 ± 3  67 ± 3
N#CC(N)C(=O)NCCF >> N#C[C@H]1N[C@@]1(O)NCCF  245 ± 3  147 ± 3
N#CC(N)C(=O)NCCF >> N#C/C(N)=C(\O)NCCF  245 ± 3  50 ± 3
N#CC(N)C(=O)NCCF >> N=C=CN.O=C=NCCF  273 ± 3  194 ± 3
N#CC(N)C(=O)NCCF >> C=CF.N#CC(N)C(=N)O  290 ± 3  144 ± 3
N#CC(N)C(=O)NCCF >> N=CC(=O)NCCF.[C-]#[NH+]  395 ± 3  149 ± 3
NC(C(=O)NCF)c1cccs1 >> C=NC(=O)C(N)c1cccs1.F  238 ± 4  109 ± 4
NC(C(=O)NCF)c1cccs1 >> O[C@]1(NCF)N[C@@H]1c1cccs1  265 ± 4  142 ± 4
NC(C(=O)NCF)c1cccs1 >> NC1C(=O)N(CF)[S+]2[CH-]CC=C12  326 ± 4  241 ± 4
NC(C(=O)NCF)c1cccs1 >> NCc1cccs1.O=C=NCF  421 ± 4  97 ± 4
CC(=O)B1OCCS1 >> C=C(O)B1OCCS1  274 ± 2  12 ± 2
CC(=O)B1OCCS1 >> CC(=O)[BH-]1[O+]=CCS1  290 ± 3  185 ± 2
CC(=O)B1OCCS1 >> CC(=O)BOCC=S  311 ± 3  192 ± 2
CC(=O)B1OCCS1 >> C=COB(S)C(C)=O  313 ± 9  60 ± 2
CC(=O)B1OCCS1 >> CC(=O)[BH-]1OCC=[S+]1  319 ± 2  185 ± 2
CC(=O)B1OCCS1 >> C=CSB(O)C(C)=O  324 ± 3  40 ± 2
NC(C(=O)NCC(F)F)C(F)F >> F.N/C(=C\F)C(=O)NCC(F)F  297 ± 4  79 ± 4
NC(C(=O)NCC(F)F)C(F)F >> N/C(=C(\O)NCC(F)F)C(F)F  301 ± 4  98 ± 4
NC(C(=O)NCC(F)F)C(F)F >> C=C(F)F.N=C(O)C(N)C(F)F  364 ± 4  176 ± 4
NC(C(=O)NCC(F)F)C(F)F >> NCC(F)F.O=C=NCC(F)F  404 ± 4  97 ± 4
CN(C)CNC(=O)C(N)CO >> C[NH+](C)C/N=C(\[O-])C(N)CO  183 ± 3  79 ± 3
CN(C)CNC(=O)C(N)CO >> CN(C)C/N=C(/O)C(N)CO  236 ± 3  81 ± 3
CN(C)CNC(=O)C(N)CO >> C=C(N)C(=O)NCN(C)C.O  301 ± 3  39 ± 3
CN(C)CNC(=O)C(N)CO >> CN1CN[C@](O)([C@H](N)CO)C1  352 ± 3  51 ± 3
CC1(C)OC1=C=S >> CC(C)=C([O-])C#[S+]  107 ± 9  -12 ± 9
CC1(C)OC1=C=S >> C=C(C)C(O)=C=S  212 ± 2  -87 ± 2
CC1(C)OC1=C=S >> C=C(C)OC#CS  218 ± 2  21 ± 2
CC[C@H](O[C@@H](C)O)SC >> CC=O.CCC(O)SC  197 ± 3  58 ± 3
CC[C@H](O[C@@H](C)O)SC >> C=CO.CCC(O)SC  257 ± 3  97 ± 3
CC[C@H](O[C@@H](C)O)SC >> C/C=C/SC.CC(O)O  285 ± 3  67 ± 3
CC[C@H](O[C@@H](C)O)SC >> C=COC(CC)SC.O  291 ± 3  90 ± 3
CC[C@H](O[C@@H](C)O)SC >> C/C=C\SC.CC(O)O  325 ± 3  70 ± 3
CC[C@H](O[C@@H](C)O)SC >> CCC=S.COC(C)O  336 ± 3  109 ± 3
CN[C@@]1(CO)[C@H]2C[C@H]2C[C@H]1P >> C=C1CC[C@@H](P)[C@@]1(CO)NC  295 ± 9  -24 ± 3
CN[C@@]1(CO)[C@H]2C[C@H]2C[C@H]1P >> CN[C@@]1(CO)[C@@H](C)C=C[C@H]1P  334 ± 3  -37 ± 3
CN[C@@]1(CO)[C@H]2C[C@H]2C[C@H]1P >> C=O.CN[C@H]1[C@H]2C[C@H]2C[C@H]1P  405 ± 3  93 ± 3